Loss of hydrogen sulfide, calculated barrier (electronic energies, gas phase; closed-shell steps only; machine-learned potential, ±0.03 eV)

(barrier; eV)
N#C/C(=C/S)C(N)S | N#C/C(C=S)=C\N.S | 0.82
CC[C@](C)(Cl)N(C)[C@](C)(O)S | CCC(C)(Cl)N(C)C(C)=O.S | 0.94
C[C@H](CO)[C@H](S)C[SiH3] | CC(/C=C/[SiH3])CO.S | 2.88
CCOC[C@](C)(S)[C@H](C)O | C=C(COCC)C(C)O.S | 3.07
CCC(S)(/C=C/N)NC | C/C=C(\C=C\N)NC.S | 3.13
C=C(C)[C@H](C)[C@H](N)CS | C=C(C)C(C)C(=C)N.S | 3.23